Calculated reactions, lowest barriers found (electronic energies, gas phase; products apart; from a machine-learned potential, ±0.6 kcal/mol)

Reactant: CC(=O)OC(=O)/C=C\S
Product: CC(=O)O/C(O)=C/C=S
Reaction energy: 6.0 kcal/mol
Barrier: 8.7 kcal/mol

Reactant: CC(=O)OC(=O)/C=C\S
Product: CC(=O)O.O=C=CC=S
Reaction energy: 20.9 kcal/mol
Barrier: 29.7 kcal/mol

Reactant: CC(=O)OC(=O)/C=C\S
Product: C=C1OC(=O)C(CS)O1
Reaction energy: 12.6 kcal/mol
Barrier: 70.6 kcal/mol

Reactant: CC(=O)OC(=O)/C=C\S
Product: CC(=O)OC(O)=C=CS
Reaction energy: 37.3 kcal/mol
Barrier: 78.6 kcal/mol